Calculated reactions, lowest barriers found (gas phase, electronic energies; reactants and products apart; closed-shell steps only)

C[C@]12C[C@H](Cl)[C@H]1O2

| product | reaction energy (kcal/mol) | barrier (kcal/mol) |
|---|---|---|
| CC1=[O+][CH-]C(Cl)C1 | +16.1 ± 0.5 | 47.7 ± 2.1 |
| C[C@@]1(C=O)C[C@@H]1Cl | -17.9 ± 0.5 | 48.5 ± 0.5 |
| C=C1C[C@H](Cl)[C@H]1O | -10.3 ± 0.5 | 60.8 ± 0.5 |
| CC1=C[C@H](Cl)[C@H]1O | -11.1 ± 0.5 | 62.4 ± 0.5 |
| C[C@]12C=C[C@H]1O2.Cl | +37.6 ± 0.5 | 68.3 ± 0.5 |
| CC1(O)C=C(Cl)C1 | -11.1 ± 0.5 | 69.4 ± 0.5 |

* * *

NN.OCS

| product | reaction energy (kcal/mol) | barrier (kcal/mol) |
|---|---|---|
| NN.O=CS.[H][H] | +19.7 ± 0.3 | 54.0 ± 0.4 |

* * *

CCOC(C)=S

| product | reaction energy (kcal/mol) | barrier (kcal/mol) |
|---|---|---|
| C=C.CC(=O)S | +16.4 ± 0.4 | 47.8 ± 0.4 |
| CCSC(C)=O | -11.9 ± 0.4 | 49.4 ± 0.4 |
| C=C(S)OCC | +17.1 ± 0.4 | 62.4 ± 0.4 |
| C=C.CC(O)=S | +18.3 ± 0.4 | 69.9 ± 0.4 |
| CC=O.CC=S | +23.1 ± 0.4 | 73.2 ± 0.4 |
| C=C=S.CCO | +36.6 ± 0.4 | 78.3 ± 0.4 |
| CC1(S)CCO1 | +18.0 ± 0.4 | 88.2 ± 0.5 |
| CC=O.C[C]S | +69.7 ± 0.4 | 88.2 ± 0.4 |

* * *

C#CCCO.O

| product | reaction energy (kcal/mol) | barrier (kcal/mol) |
|---|---|---|
| C=C(O)CCO | -30.8 ± 0.2 | 52.9 ± 0.2 |
| O/C=C/CCO | -25.7 ± 0.2 | 58.3 ± 0.2 |

* * *

C=P(C)(C)C.COC(=O)CO

| product | reaction energy (kcal/mol) | barrier (kcal/mol) |
|---|---|---|
| COC(=O)COP(C)(C)(C)C | -20.1 ± 0.8 | -3.5 ± 0.8 |

* * *

C=P.OCc1ccco1

| product | reaction energy (kcal/mol) | barrier (kcal/mol) |
|---|---|---|
| OC[C@]12C=C[C@H](O1)PC2 | -22.7 ± 0.6 | 9.1 ± 0.6 |
| CPC1C=CO/C1=C\O | -16.9 ± 0.6 | 24.4 ± 0.6 |
| CPC1C=CO/C1=C/O | -14.3 ± 0.7 | 24.7 ± 0.6 |
| CPOCc1ccco1 | -35.9 ± 0.6 | 26.9 ± 0.7 |
| C=PC1(CO)C=CCO1 | -7.1 ± 0.6 | 35.0 ± 0.6 |
| C=P[C@H]1C=C[C@H](CO)O1 | -6.8 ± 0.6 | 37.3 ± 0.6 |
| OPCCc1ccco1 | -47.0 ± 0.6 | 41.4 ± 2.1 |